[1,3] hydrogen shift, calculated barrier (electronic energies, gas phase; closed-shell steps only)

(barrier; kcal/mol)
C/C=C1/C[C@H](C)N[C@H]1S | C/C=C1/C[C@H](C)[NH2+][C@H]1[S-] | 29.9 ± 0.6
N/C(O)=C1/COCSC1 | NC(=O)C1COCSC1 | 36.2 ± 0.6
NC1=NCCNC1N | N=C1NCCNC1N | 47.4 ± 0.6
OC1=CC=C=C1 | O=C1C=C=CC1 | 54.6 ± 2.0
C=CNC(=C=S)C#N | C/C=N/C(=C=S)C#N | 61.1 ± 0.6
C/C=C(\CC=N)NC | CC/C(CC=N)=N/C | 65.2 ± 0.6
C/N=C(/CO)N=N | CN/C(=C/O)N=N | 65.3 ± 0.5
C=CNSNC | C/C=N/SNC | 65.3 ± 0.4
C=CC(=O)OC[N+](=O)[O-] | C=CC(=O)O/C=[N+](\[O-])O | 66.6 ± 0.6
CC(=O)CCOC(=O)/C=C/F | C/C(O)=C/COC(=O)/C=C/F | 73.8 ± 0.8
C=CC(=O)OC | C=C=C(O)OC | 77.6 ± 0.2
C=CC(=O)OCCN | C=C=C(O)OCCN | 79.3 ± 0.6
O=C(/C=C/c1ccco1)OCCl | O=C(C=C=C1CC=CO1)OCCl | 104.0 ± 0.8